Isomers by computed energy, kcal/mol (gas phase, no zero-point energy; best shapes found; from a machine-learned potential, ±0.6 kcal/mol)

| isomer | energy |
|---|---|
| C[C@@H]1O[C@H](OO)N1C=O | 0.0 |
| C=COC(/N=C/O)OO | 8.7 |
| C[C@@H]1O[C@@H]2OO[C@H](O)N21 | 11.5 |

---

| isomer | energy |
|---|---|
| CC1(C)CC(=N)C1(C)O | 0.0 |
| C=C(C)C(C)(O)C(=C)N | 1.6 |
| C[C@@]1(O)[C@]2(C)CC[C@]12N | 17.0 |

---

| isomer | energy |
|---|---|
| CO/N=C/C(C)O | 0.0 |
| CO/N=C\C(C)O | 0.3 |
| C=CC(O)NOC | 11.6 |
| CON[C@@H]1O[C@H]1C | 21.8 |

---

| isomer | energy |
|---|---|
| C[C@@H]1CCC[C@]1(C)N | 0.0 |
| CCCC(C)C(C)=N | 8.3 |
| CCCCCC(C)=N | 9.4 |

---

| isomer | energy |
|---|---|
| C#CC1=NOC1C | 0.0 |
| CC1O/C1=C1C=N/1 | 10.3 |
| CC1O[N+]23C=C2[C-]13 | 90.0 |

---

| isomer | energy |
|---|---|
| C=C(CC)c1[nH]cnc1C | 0.0 |
| CC/C(C)=C1\N=CN=C1C | 8.1 |
| C=c1nc[nH]/c1=C(/C)CC | 15.3 |